Calculated barriers (gas phase, no zero-point energy; closed-shell steps only)

reactant: N#C[C:1]1([NH2:2])COC=[N:3]1
product: N#C[C:1](COC=[NH:3])=[NH:2]
bonds: broken C1–N3, N2–H4; formed N3–H4
barrier: 61.3 ± 0.6 kcal/mol

reactant: N#C[C:1]1([NH2:2])N=CO[CH2:3]1
product: N#C[c:1]1nco[cH:3]1.[NH3:2]
bonds: broken C1–N2, C3–H4; formed N2–H4
barrier: 65.7 ± 0.6 kcal/mol

reactant: N#C[C:1]1([NH2:2])CO[CH:3]=N1
product: N#C[C:1]1=N[CH:3]([NH2:2])OC1
bonds: broken C1–N2; formed N2–C3
barrier: 70.4 ± 2.1 kcal/mol

reactant: N#CC1(N)C[O:1][CH:2]=N1
product: N#CC(N)(C[OH:1])[N+]#[C-:2]
bonds: broken O1–C2, C2–H3; formed O1–H3
barrier: 76.5 ± 0.6 kcal/mol

reactant: N#C[C:1]1([NH2:2])N=CO[CH2:3]1
product: N#C[C:1](/N=C\O[CH3:3])=[NH:2]
bonds: broken C1–C3, N2–H4; formed C3–H4
barrier: 85.3 ± 0.6 kcal/mol